Easiest reactions found, calculated (electronic energies, gas phase; relative to separate molecules; products apart, ions in contact; from a machine-learned potential, ±0.6 kcal/mol)

reaction, barrier, reaction energy (kcal/mol)
O=CC([O-])C[N+](=O)[O-]>>O=CC(O)C=[N+]([O-])[O-],27.6,-11.0
O=CC([O-])C[N+](=O)[O-]>>O=CCC=O.O=N[O-],36.5,-18.8
O=CC([O-])C[N+](=O)[O-]>>C1O[C@H]2O[C@@H]12.O=N[O-],44.9,+30.0
C=C(N)CO.O=C1BCCN1>>CC(=N)CO.OC1=NCCB1,15.8,-0.5
CC(N)COP.FC#C/C=C/S>>CC(N)COPC(F)=C=CCS,40.4,-40.4
CC(N)COP.FC#C/C=C/S>>NC(COP)CC(F)=C=CCS,67.5,-37.6
CCC(O)(S)OC#CF>>CCC(=O)S.O=C=CF,16.4,-33.3
CCC(O)(S)OC#CF>>CCC(O)=S.O=C=CF,18.0,-30.9
CCC(O)(S)OC#CF>>C/C=C(/O)S.O=C=CF,31.1,-15.1
CCC(O)(S)OC#CF>>CCC(=O)OC#CF.S,42.4,-0.6
CC1=CC1C.S=C(Cl)C1CS1>>C=C1[C@H](C)[C@H]1S[C@@H](Cl)[C@@H]1CS1,20.3,-31.2
CC1=CC1C.S=C(Cl)C1CS1>>C=C1[C@H](C)[C@H]1S[C@H](Cl)[C@@H]1CS1,20.5,-30.9
CC1=CC1C.S=C(Cl)C1CS1>>CC1=C[C@]1(C)[C@](S)(Cl)[C@H]1CS1,23.4,-23.5
CC(=O)CC1(O)C=C(C)OC1>>C=C(C)O.CC1=CC(=O)CO1,35.7,+16.0
CC(=O)CC1(O)C=C(C)OC1>>C=C(C)OCC(=O)CC(C)=O,59.2,+11.7
CC(=O)CC1(O)C=C(C)OC1>>CC1=CC(O)(/C=C(/C)O)CO1,71.3,+10.2
CC(=O)CC1(O)C=C(C)OC1>>CC(=O)C[C@]12CO[C@H](C)[C@H]1O2,79.2,+17.6
CC(=O)CC1(O)C=C(C)OC1>>CO/C(C)=C\C(=O)CC(C)=O,87.2,+10.8
CC(=O)CC1(O)C=C(C)OC1>>CC1=C[C@]2(O)CO[C@@H](C)[C@@H]2O1,89.6,+4.4
CC(=O)CC1(O)C=C(C)OC1>>C=C=O.CC1=CC(C)(O)CO1,93.4,+28.4